Easiest reactions found, calculated (gas phase, electronic energies; closed-shell steps only)

Start: COc1ccc(C2CC(=O)NC2=O)cc1

| product | barrier (kcal/mol) | reaction energy (kcal/mol) |
|---|---|---|
| COc1ccc(CCC(=O)N=C=O)cc1 | 107.0 ± 1.1 | 17.8 ± 1.1 |
| COc1ccc(C(C)C(=O)N=C=O)cc1 | 109.1 ± 1.1 | 17.2 ± 1.1 |

Start: O=C=C=C1ONCN1O

| product | barrier (kcal/mol) | reaction energy (kcal/mol) |
|---|---|---|
| C=NOC(=C=C=O)NO | 59.1 ± 0.7 | 3.9 ± 0.6 |
| O=C=C=C1ONC[NH+]1[O-] | 59.3 ± 0.6 | 31.4 ± 0.6 |
| O=[N+]1CNOC1=C=C[O-] | 60.3 ± 2.1 | 56.5 ± 2.1 |